Lowest calculated barriers found (gas phase, no zero-point energy; relative to separate molecules; products apart, ions in contact; machine-learned potential)

From COC([O-])(C[N+](=O)[O-])CC(F)(F)F

| product | barrier (kcal/mol) | reaction energy (kcal/mol) |
|---|---|---|
| C=[N+]([O-])[O-].COC(=O)CC(F)(F)F | 9.0 ± 0.9 | -0.8 ± 0.9 |
| COCC(=O)CC(F)(F)F.O=N[O-] | 26.6 ± 0.9 | -6.0 ± 0.9 |
| COC1(CC(F)(F)F)CO1.O=N[O-] | 29.4 ± 0.9 | 13.6 ± 0.9 |
| COC(O)(C=[N+]([O-])[O-])CC(F)(F)F | 32.6 ± 0.9 | -6.4 ± 0.9 |

* * *

From BrC1=C[C@H]2C[C@@H]12.C=CC(S)CS

| product | barrier (kcal/mol) | reaction energy (kcal/mol) |
|---|---|---|
| SC/C(S)=C\C[C@H]1[C@H](Br)[C@@H]2C[C@H]12 | 23.8 ± 0.9 | -42.2 ± 0.8 |
| C=C[C@@H](CS)S[C@]1(Br)C[C@H]2C[C@H]21 | 35.5 ± 2.2 | -37.7 ± 0.8 |

* * *

From C=C(C)C(=O)O/C(C)=C/C

| product | barrier (kcal/mol) | reaction energy (kcal/mol) |
|---|---|---|
| C=C1OC(=O)C(C)(C)C1C | 50.7 ± 0.4 | -19.3 ± 0.4 |
| C=C1C[C@H](C)[C@@H](C)OC1=O | 74.6 ± 2.0 | -14.8 ± 0.4 |
| C=C(C)C(=O)O.CC#CC | 75.4 ± 0.4 | 23.5 ± 0.4 |
| C/C=C(\C)OC(O)=C1CC1 | 83.4 ± 0.4 | 46.3 ± 0.4 |

* * *

From CC(C)NC(C)S

| product | barrier (kcal/mol) | reaction energy (kcal/mol) |
|---|---|---|
| CC(C)[NH2+]C(C)[S-] | 29.0 ± 0.5 | 17.1 ± 0.5 |
| C=CC.CC(N)S | 73.4 ± 0.5 | 18.6 ± 0.5 |
| C.CC(C)NC=S | 79.4 ± 0.5 | -0.2 ± 0.5 |

* * *

From C=C(N)/C=C(/C)C(=S)CCl

| product | barrier (kcal/mol) | reaction energy (kcal/mol) |
|---|---|---|
| CC1=C(CCl)SCC(N)=C1 | 14.4 ± 0.7 | -20.5 ± 0.7 |
| C[C@]12C=C(N)C[C@@]1(CCl)S2 | 17.5 ± 0.7 | -21.9 ± 0.7 |
| C/C(N)=C\C1(C)S/C1=C/Cl | 34.3 ± 0.7 | 6.9 ± 0.7 |

* * *

From FCC1=COC1.N#CB1CO1

| product | barrier (kcal/mol) | reaction energy (kcal/mol) |
|---|---|---|
| N#CB([O-])C[O+]1C=C(CF)C1 | 28.6 ± 0.8 | 2.1 ± 0.8 |
| FCC1=COC1/N=C/B1CO1 | 47.7 ± 0.8 | -0.4 ± 0.8 |

* * *

From C#CB(C)C(F)CC

| product | barrier (kcal/mol) | reaction energy (kcal/mol) |
|---|---|---|
| C#CBC.C/C=C/F | 35.3 ± 0.6 | 32.6 ± 0.6 |
| C#CBC.C/C=C\F | 36.9 ± 0.6 | 31.9 ± 0.6 |
| C/C=C\F.C=C=BC | 68.2 ± 0.6 | 48.2 ± 0.6 |
| CB=C1CCCC1F | 73.9 ± 0.6 | 0.7 ± 0.6 |
| C/B=C1/CCCC1F | 78.7 ± 0.6 | -0.3 ± 0.6 |

* * *

From O=C=C1[C@@H]2C=N[C@H]12

| product | barrier (kcal/mol) | reaction energy (kcal/mol) |
|---|---|---|
| O=C=C1C=CN=C1 | 21.9 ± 2.3 | -71.1 ± 0.5 |
| O=C=C=C1C=NC1 | 51.6 ± 2.1 | -19.9 ± 0.5 |
| C#N.O=C=C1C=C1 | 67.7 ± 0.6 | 15.7 ± 0.5 |